Ring closure (ring of 4), calculated (gas phase, no zero-point energy; closed-shell steps only; from a machine-learned potential)

barrier, reaction energy in kJ/mol
C/C(ON)=C(\N=S)SN → CC1(ON)SN=C1SN: 37 ± 9, -80 ± 9
CN(O)C(O)C=C=S → C[N+]1(O)C([S-])=CC1O: 52 ± 2, 18 ± 2
C=C(S)N=C=C(F)[SiH3] → F/C([SiH3])=C1\CC(S)=N1: 128 ± 2, -45 ± 2
C/C(Br)=C(O)\C=C\Br → C[C@@]1(Br)C(O)=C[C@H]1Br: 153 ± 2, 20 ± 2
C=C(O)/N=C\Cl → OC1=NC(Cl)C1: 171 ± 2, -16 ± 2
C=C=N/C(C)=C\CC → C=C1N=C(C)C1CC: 173 ± 2, -13 ± 2
C=C(N)C(=C)F → NC1=C(F)CC1: 185 ± 2, 38 ± 2
C=CC(=C)C1(Br)CO1 → BrC1(C2=CCC2)CO1: 188 ± 2, 37 ± 2
S/C=N\C1=CCNO1 → S[C@@H]1N=C2ONC[C@@H]21: 195 ± 2, 85 ± 2
C=C(C=O)C1=COCC1 → O=CC1=C2CCOC2C1: 197 ± 2, 114 ± 2
C=C1C(=O)N=COC1=O → O=C1N=COC2=C1CO2: 236 ± 3, 156 ± 3
C=C1C=COSC1(C)C → CC1(C)SOC2C=C1C2: 310 ± 3, 210 ± 3